Calculated reactions, lowest barriers found (gas phase, no zero-point energy; reactants and products apart; closed-shell steps only; machine-learned potential)

Start: CC(=O)N(C)N.CCC(N)NS

| product | reaction energy (kcal/mol) | barrier (kcal/mol) |
|---|---|---|
| CC[C@@H](N)NS[C@@](C)(O)N(C)N | +1.1 ± 0.8 | 32.1 ± 0.8 |
| CCC(N)N(S)C(C)=O.CNN | +3.2 ± 0.8 | 49.5 ± 0.9 |


Start: CC(C)SC#CO

| product | reaction energy (kcal/mol) | barrier (kcal/mol) |
|---|---|---|
| C=CC.OC=C=S | +12.9 ± 0.5 | 43.7 ± 0.5 |
| CC(C)[S+]=C=C[O-] | +8.7 ± 0.5 | 55.7 ± 0.5 |
| CC(C)=[S+]/[C-]=C/O | +19.4 ± 0.5 | 57.0 ± 0.5 |


Start: N=CSC(=O)O

| product | reaction energy (kcal/mol) | barrier (kcal/mol) |
|---|---|---|
| NC=S.O=C=O | -14.8 ± 0.4 | 3.8 ± 0.4 |
| O=C(O)NC=S | -12.1 ± 0.4 | 32.8 ± 0.5 |
| N=COC(O)=S | +16.3 ± 0.4 | 42.4 ± 0.5 |
| N=CS.O=C=O | -3.6 ± 0.4 | 47.8 ± 0.4 |
| O=C(O)S.[C-]#[NH+] | +27.0 ± 0.4 | 61.2 ± 0.5 |


Start: CSB1NN(O)CC1=O

| product | reaction energy (kcal/mol) | barrier (kcal/mol) |
|---|---|---|
| CSB1NN=CC1=O.O | -24.7 ± 0.6 | 44.4 ± 0.6 |
| CSB(N)C(=O)CN=O | -5.4 ± 0.6 | 55.0 ± 0.6 |
| CSB1NN(O)C=C1O | +2.5 ± 0.6 | 74.3 ± 0.7 |


Start: C=NCC(=C)O.O=c1sssc1=O

| product | reaction energy (kcal/mol) | barrier (kcal/mol) |
|---|---|---|
| C=N/C=C(/O)CC1(O)SSSC1=O | -24.3 ± 0.9 | 19.6 ± 0.9 |
| C=NCC(=O)COC1SSSC1=O | -9.9 ± 0.9 | 47.3 ± 0.9 |


Start: CNOC(Cl)(OC)C(C)=N

| product | reaction energy (kcal/mol) | barrier (kcal/mol) |
|---|---|---|
| C=N.COC(O)(Cl)C(C)=N | -24.1 ± 0.7 | 56.1 ± 0.7 |
| C=O.CNO/C(Cl)=C(/C)N | +20.9 ± 0.8 | 66.0 ± 0.7 |
| C.CNOC(Cl)(C#N)OC | +13.9 ± 0.7 | 104.6 ± 0.7 |


Start: CC(C#N)CBr.FCCC#CCl

| product | reaction energy (kcal/mol) | barrier (kcal/mol) |
|---|---|---|
| CC(CBr)C(=N)C(Cl)=C=CCF | -15.9 ± 0.8 | 35.8 ± 0.8 |
| CC(=C=N/C(=C/Cl)CCF)CBr | -18.1 ± 0.8 | 39.9 ± 0.8 |
| CC(=C=N/C(Cl)=C/CCF)CBr | -17.1 ± 0.8 | 43.2 ± 0.8 |


Start: OB1OCC1=S.O[C@@H]1C[C@H]1CS

| product | reaction energy (kcal/mol) | barrier (kcal/mol) |
|---|---|---|
| OB(OCC=S)O[C@@H]1C[C@H]1CS | -53.6 ± 0.8 | 27.9 ± 0.8 |
| OB1OC[C@@H]1SO[C@@H]1C[C@H]1CS | -11.2 ± 0.8 | 44.6 ± 0.9 |
| OB(C=S)OCO[C@@H]1C[C@H]1CS | -25.1 ± 0.8 | 61.2 ± 2.2 |